Calculated reactions and barriers (gas phase, no zero-point energy; relative to the pair in contact; products in contact; ±0.7 kcal/mol)

C=C[O-:3].C[Si](C)(C)C1[CH2:1][S:2]1 → C=C[O:3][CH2:1]C([Si](C)(C)C)[S-:2] (two become one): broken C1–S2; formed C1–O3; barrier 11.3 kcal/mol; ΔE -10.1 kcal/mol

C=C[O-:3].C[Si](C)(C)[CH:2]1C[S:1]1 → C=C[O:3][CH:2](C[S-:1])[Si](C)(C)C (two become one): broken S1–C2; formed C2–O3; barrier 13.5 kcal/mol; ΔE -5.6 kcal/mol

C=C[O-:4].C[Si](C)(C)[CH:3]1[CH2:1][S:2]1 → C=C[OH:4].C[Si](C)(C)/[CH:3]=[CH:1]\[S-:2] (exchange): broken C1–H5, S2–C3; formed H5–O4; barrier 42.6 kcal/mol; ΔE -17.1 kcal/mol

---

C=C[O-:3].OC1[CH2:1][S:2]1 → C=C[O:3][CH2:1]C(O)[S-:2] (two become one): broken C1–S2; formed C1–O3; barrier 8.1 kcal/mol; ΔE -20.0 kcal/mol